Isomers by computed energy, kJ/mol (gas phase, electronic energies; best shapes found; ±2 kJ/mol)

CC(=S)C(C)C=N  0
C=C1SNCC1C  5
C=NS/C(C)=C\C  57
C=NS/C(C)=C/C  59
C=NSC(=C)CC  65
C[C@@H]1CN2S[C@]12C  97
C[C@@H]1CN2S[C@@]12C  99
C=C1S[NH2+]C[C-]1C  262
C=C1[SH+]NC[C-]1C  307